Loss of isocyanic acid, calculated barrier (gas phase, electronic energies; closed-shell steps only; from a machine-learned potential)

(barrier; kJ/mol)
COC(Cl)COC(N)=O>>COC(Cl)CO.N=C=O  237 ± 3
O=C=NN1CC1Cl>>ClC1=NC1.N=C=O  263 ± 9
N=CSN=C=O>>N=C=O.N=C=S  307 ± 9
C=C/C(C(N)=O)=C(/C)Cl>>C=C/C=C(/C)Cl.N=C=O  310 ± 3